Isomers, calculated energies in kcal/mol (gas phase, electronic energies; best shapes found; from a machine-learned potential)

ClC(Cl)C1=CCC=C1 < ClC1=C(Cl)[C@H]2CC[C@@H]12 < ClC(Cl)=C1[C@@H]2CC[C@H]12
0.0, 27.6 ± 0.6, 44.7 ± 0.6

---

C[C@H]1CC(=O)OC(=C=O)[C@@H]1C < CC(=C=C=O)C(C)CC(=O)O < C[C@@H](C=C=O)[C@@H](C)C(=O)C=O
0.0, 2.5 ± 0.5, 11.0 ± 0.4

---

CC1=C(OC=C(N)N)C1 < CC12CC1=[O+][CH-]C2(N)N < CC1=C(O/C=C(\[NH-])[NH3+])C1
0.0, 24.7 ± 0.7, 45.4 ± 0.6

---

C/C=C/[SiH3] < C=C(C)[SiH3] < CC(C)=[SiH2]
0.0, 1.3 ± 0.3, 19.9 ± 0.3

---

O=C/C=C\C(CF)C(F)(F)F < FC[C@H](F)[C@@H]1C=COC1(F)F < C=C/C=C\C(F)OC(F)(F)F < FC/C=C/C=C\OC(F)(F)F < FC[C@H]1C=C[C@H]1OC(F)(F)F
0.0, 0.7 ± 0.8, 3.2 ± 0.8, 6.4 ± 0.8, 16.5 ± 0.8

---

CC(C)=CO < C=C(C)CO < CC1(O)CC1 < CC1(C)CO1
0.0, 4.4 ± 0.2, 9.7 ± 0.2, 11.2 ± 0.2

---

CC1=CCCCC1 < C=C/C=C(/C)CC < C/C=C\C(C)=C/C < C=C(C)/C=C\CC < C=C(/C=C\C)CC < CCC1(C)C=CC1
0.0, 18.0 ± 0.3, 18.6 ± 0.3, 21.0 ± 0.3, 21.1 ± 0.3, 29.8 ± 0.3

---

C=C1N=C2PCCC=C12 < C#C/N=C1\C=CCCP1 < C=C=NC1=C2CCCP21 < C=C/N=C1/C2=CCCP21 < C=C=NC1=C=CCCP1 < C=C/N=C1/PCC2C=C12
0.0, 4.9 ± 0.6, 25.2 ± 0.6, 25.7 ± 0.7, 30.9 ± 0.6, 34.4 ± 0.6

---

C#CC(=C=CC=O)C(=C)C < C#CC(C#C)(C=O)C(=C)C < C#CC1(C#C)COCC1=C
0.0, 15.5 ± 0.4, 18.1 ± 0.4

---

COC=C(C)C < CCC1(C)CO1 < CC1(C)COC1 < C=C(C)COC
0.0, 0.8 ± 0.2, 2.9 ± 0.2, 3.4 ± 0.2